Easiest calculated reactions found for Sc1ccccn1, by partner (gas phase, no zero-point energy; relative to separate molecules; products in contact; from a machine-learned potential)

| partner | products | barrier (kJ/mol) | reaction energy (kJ/mol) |
|---|---|---|---|
| formaldehyde oxide | SC1=CC=CC2OOCN12 | -6 ± 3 | -122 ± 3 |
| ozone | O=[S+]c1ccccn1.[O-]O | 51 ± 8 | -209 ± 11 |
| phosphaethene | SC1=N[C@H]2C=C[C@@H]1CP2 | 64 ± 3 | -62 ± 3 |
| hydrogen chloride | SC1=CC=CC(Cl)N1 | 64 ± 2 | +35 ± 2 |
| vinyl alcohol | O=CCC1C=CC=C(S)N1 | 96 ± 3 | +1 ± 3 |
| nitrone | CN1C[C@H]2C=CC=N[C@@]2(S)O1 | 118 ± 9 | -1 ± 3 |
| 2-methoxybutadiene | C=CC(C)(OC)Sc1ccccn1 | 168 ± 11 | -64 ± 4 |